Calculated reactions, lowest barriers found (gas phase, electronic energies; products apart)

**CC/C(F)=C\SCl**

| product | barrier (kJ/mol) | reaction energy (kJ/mol) |
|---|---|---|
| C/C=C(\F)C=S.Cl | 166 ± 2 | 45 ± 2 |
| CCC(F)(Cl)C=S | 191 ± 9 | -8 ± 2 |
| CC=C=CSCl.F | 321 ± 2 | 112 ± 2 |

**COB(N)C(C=O)SCl**

| product | barrier (kJ/mol) | reaction energy (kJ/mol) |
|---|---|---|
| COB(N)O/C=C/SCl | 142 ± 3 | -73 ± 3 |
| COB(N)Cl.O=CC=S | 162 ± 3 | -11 ± 3 |
| COB(N)C(=S)C=O.Cl | 222 ± 3 | 62 ± 3 |
| COB(N)/C(=C\O)SCl | 227 ± 3 | -22 ± 3 |
| COB(N)C=S.O=CCl | 234 ± 3 | 69 ± 3 |
| COBN.O=C=CSCl | 246 ± 3 | 177 ± 3 |